Ring closure (ring of 6), calculated (gas phase, electronic energies)

(barrier, reaction energy; kJ/mol)
C=C(C)C1=C(C=N)SC1>>CC1=C2CSC2=CNC1  116 ± 3  -11 ± 3
C=C/N=N\C(Cl)=C=S>>S=C1CC=NN=C1Cl  40 ± 2  -160 ± 2
C=C=C/C(C)=C(/C)CN>>C=C1[CH-]C(C)=C(C)C[NH2+]1  108 ± 3  60 ± 3
C=C/C(OC(C)=O)=[O+]/C>>COC1=CC[O+]=C(C)O1  81 ± 2  22 ± 2
C=C/C(=N\C(=O)Cl)OC(C)C>>CC(C)OC1=CCOC(Cl)=N1  126 ± 3  61 ± 3